Computed reactant, transition state and product (gas phase, no zero-point energy; ±3 kJ/mol)

C=C1CC(NN)=NC(O)C1 → C=C(C)C/C(=N\C=O)NN

Start (Å)
C -0.44 2.65 -0.32
C -0.55 1.42 0.19
C -1.16 0.27 -0.55
C -0.29 -0.96 -0.42
N -0.69 -2.00 -1.23
N 0.16 -3.12 -1.37
N 0.71 -1.12 0.36
C 1.11 -0.03 1.24
O 2.27 0.60 0.74
C 0.01 1.00 1.51
H -0.81 2.89 -1.30
H 0.02 3.45 0.25
H -2.14 0.03 -0.12
H -1.32 0.51 -1.60
H -1.10 -1.73 -2.10
H 1.10 -2.81 -1.12
H -0.10 -3.78 -0.65
H 1.43 -0.48 2.18
H 2.03 1.04 -0.08
H -0.77 0.52 2.11
H 0.43 1.83 2.07

Saddle point (Å), 171 kJ/mol above the start
C 0.20 2.41 -0.29
C -0.57 1.39 0.30
C -1.15 0.30 -0.55
C -0.30 -0.97 -0.41
N -0.79 -2.03 -1.12
N 0.01 -3.18 -1.30
N 0.74 -1.10 0.31
C 1.26 0.02 1.04
O 2.08 0.81 0.44
C -0.29 1.00 1.61
H 0.04 2.63 -1.33
H 0.42 3.28 0.33
H -2.16 0.06 -0.24
H -1.18 0.59 -1.60
H -1.31 -1.80 -1.96
H 0.98 -2.87 -1.24
H -0.13 -3.77 -0.49
H 1.52 -0.25 2.06
H 1.30 1.71 -0.15
H -0.88 0.23 2.08
H 0.14 1.74 2.28

Product (Å), 25 kJ/mol from the start
C 0.25 2.45 -0.25
C -0.55 1.36 0.39
C -0.97 0.22 -0.50
C -0.12 -1.05 -0.40
N -0.69 -2.10 -1.07
N 0.06 -3.26 -1.33
N 0.96 -1.24 0.23
C 1.70 -0.31 0.94
O 2.52 0.44 0.45
C -0.90 1.38 1.67
H -0.32 2.92 -1.06
H 0.52 3.22 0.47
H -1.99 -0.08 -0.26
H -0.96 0.53 -1.54
H -1.32 -1.87 -1.82
H 1.03 -2.99 -1.43
H 0.03 -3.83 -0.49
H 1.59 -0.40 2.03
H 1.17 2.05 -0.68
H -1.49 0.59 2.11
H -0.60 2.19 2.32

Bond lengths, start to saddle to product (Å; atoms in order): C8–C10 1.53, 1.91, 3.19; O9–H19 0.96, 1.33, 2.39; C1–H19 2.96, 1.30, 1.09